Computed reactions and their energies (electronic energies, gas phase; relative to separate molecules; products apart, ions in contact; closed-shell steps only; ±3 kJ/mol)

CN(C)/C=C/C1CO1.N
1. CN(C)/C=C/C(O)CN; ΔE = -117 kJ/mol
2. CN(C)[C@H](N)C[C@@H]1CO1; ΔE = -49 kJ/mol
3. C[NH+](C)[CH-][C@H](N)[C@H]1CO1; ΔE = +172 kJ/mol

---

BC.COC(=O)C=C=O
1. C[BH-]1OC=CC(=O)[O+]1C; ΔE = -230 kJ/mol

---

CBC.CN(C)/C=C/C(=O)O
1. CB(C)C(CN(C)C)C(=O)O; ΔE = -92 kJ/mol
2. C.CBOC(=O)/C=C/N(C)C; ΔE = -116 kJ/mol
3. C[BH-](C)CC=[N+](C)C.O=C=O; ΔE = -20 kJ/mol

---

CS.O=C=CC1CO1
1. CSC(=O)CC1CO1; ΔE = -150 kJ/mol
2. O=C(CS)CC1CO1; ΔE = -119 kJ/mol

---

C=C1CPN1C.CC(=S)NO
1. C/C([S-])=N/O.CC1=[N+](C)PC1; ΔE = +4 kJ/mol
2. C=C1CP([NH+](O)C(C)[S-])N1C; ΔE = -3 kJ/mol

---

C[C@]1(O)CC[C@H]1CS
1. C=C1CCC1CS.O; ΔE = +80 kJ/mol
2. CC1=CCC1CS.O; ΔE = +79 kJ/mol
3. C=C1CCC1(C)O.S; ΔE = +93 kJ/mol
4. CCC(CS)C(C)=O; ΔE = -62 kJ/mol
5. CC(=O)CCCCS; ΔE = -58 kJ/mol

---

C=C/C=C/OC.CN(C)/C=C/B(O)O
1. CO[C@H]1C=CC[C@H](B(O)O)[C@H]1N(C)C; ΔE = -91 kJ/mol

---

C=P.CC(=O)/C=C/N(C)C
1. CC1=CC(N(C)C)CPO1; ΔE = -142 kJ/mol
2. CC1=CC(N(C)C)PCO1; ΔE = -62 kJ/mol
3. C=C(/C=C/N(C)C)OPC; ΔE = -83 kJ/mol
4. C=PC(/C=C(/C)O)N(C)C; ΔE = -46 kJ/mol
5. CC(=O)/C=C/CPN(C)C; ΔE = -111 kJ/mol
6. CPOC(C)=C=CN(C)C; ΔE = -18 kJ/mol